Computed reactions, easiest found (gas phase, no zero-point energy; products apart)

Reactions of C=C1OC1CF

| product | barrier (kcal/mol) | reaction energy (kcal/mol) |
|---|---|---|
| O=C1CC1CF | 30.9 ± 2.0 | -8.4 ± 0.4 |
| C=C(O)/C=C\F | 58.7 ± 0.4 | -24.5 ± 0.4 |
| C=C1OCC1F | 65.4 ± 0.5 | -10.5 ± 0.4 |
| C=CC(=O)CF | 67.9 ± 2.0 | -30.0 ± 0.4 |
| C#CC(O)CF | 74.3 ± 0.4 | -2.8 ± 0.4 |
| C=C1OC1=C.F | 77.0 ± 0.4 | 18.6 ± 0.4 |